Lowest calculated barriers found (gas phase, electronic energies; products apart; closed-shell steps only; machine-learned potential, ±1.8 kJ/mol)

From CNOC(=O)SC(C)Cl
- C=N.CC(Cl)SC(=O)O: Ea = 175 kJ/mol; ΔE -82 kJ/mol
- C=CSC(=O)ONC.Cl: Ea = 237 kJ/mol; ΔE 77 kJ/mol  (loss of hydrogen chloride)
- C=CCl.CNOC(O)=S: Ea = 240 kJ/mol; ΔE 128 kJ/mol

* * *

From OC1=NCC1=S
- C=NC(O)=C=S: Ea = 152 kJ/mol; ΔE 62 kJ/mol  (ring opening)
- O=C1N2CC12S: Ea = 154 kJ/mol; ΔE 78 kJ/mol
- O=C1NCC1=S: Ea = 213 kJ/mol; ΔE -54 kJ/mol  ([1,3] hydrogen shift)
- O=C=NCC=S: Ea = 310 kJ/mol; ΔE -86 kJ/mol